Computed reactions, easiest found (gas phase, no zero-point energy; relative to separate molecules; products apart, ions in contact; closed-shell steps only; machine-learned potential)

C=NC1(CC)NS1
  C=N/C(CC)=[NH+]/[S-]   Ea = 1.10 ± 0.02 eV, reaction energy -0.32 ± 0.02 eV  (ring opening)
  C/N=C1\NS1.C=C   Ea = 2.85 ± 0.02 eV, reaction energy 1.50 ± 0.02 eV  (loss of ethylene)

C=C=C1NCC(C)O1
  C=CC1=NCC(C)O1   Ea = 1.90 ± 0.02 eV, reaction energy -1.45 ± 0.02 eV  ([1,3] hydrogen shift)
  C=CCNC(=O)C=C   Ea = 1.93 ± 0.03 eV, reaction energy -1.30 ± 0.02 eV
  C=C=C=NCC(C)O   Ea = 3.31 ± 0.02 eV, reaction energy 0.57 ± 0.03 eV

CC(=O)OCC(=O)Cl.[CH2-][S+](C)C
  C=C([O-])OCC(=O)Cl.C[S+](C)C   Ea = 0.93 ± 0.04 eV, reaction energy 0.03 ± 0.04 eV  (hydrogen transfer between molecules)

CN(N)[C@@]1(Cl)CN(C)[Si@@]1(F)S
  CN(N)C(Cl)CN(C)[Si](F)=S   Ea = 2.31 ± 0.03 eV, reaction energy -0.06 ± 0.03 eV
  C=NC[C@](Cl)(N(C)N)[Si@H](F)S   Ea = 2.70 ± 0.04 eV, reaction energy 1.13 ± 0.03 eV
  C=N[C@@]1(Cl)CN(C)[Si@@]1(F)S.N   Ea = 3.36 ± 0.03 eV, reaction energy -0.27 ± 0.03 eV  (loss of ammonia)

C=C1OC=C1C.C[C@@H]1C(=S)[C@@H]1Cl
  CC1=C2C[C@@]3(S[C@@H]1O2)[C@H](Cl)[C@@H]3C   Ea = 0.66 ± 0.04 eV, reaction energy -0.77 ± 0.04 eV  ([4+2] cycloaddition)
  CC1=C2C[C@]3(S[C@H]1O2)[C@H](Cl)[C@@H]3C   Ea = 0.71 ± 0.04 eV, reaction energy -0.84 ± 0.04 eV  ([4+2] cycloaddition)

C/C=C1\ON1C(C)C
  CC(C)N1C(=O)C1C   Ea = 0.59 ± 0.09 eV, reaction energy -1.80 ± 0.02 eV  ([1,3] shift of a group)

C=C(OCCl)N(C)CC
  C=C=[N+](C)CC.C=O.[Cl-]   Ea = 1.79 ± 0.03 eV, reaction energy 1.67 ± 0.03 eV
  C=C(Cl)N(C)CC.C=O   Ea = 1.95 ± 0.03 eV, reaction energy 0.64 ± 0.03 eV  (loss of formaldehyde)
  C/N=C(\C)OCCl.C=C   Ea = 2.41 ± 0.03 eV, reaction energy 0.36 ± 0.03 eV  (loss of ethylene)
  C=C.C=C(NC)OCCl   Ea = 3.43 ± 0.03 eV, reaction energy 0.86 ± 0.03 eV  (loss of ethylene)

O[C@@H]1NN[C@H](F)O1
  NNC(F)OC=O   Ea = 1.93 ± 0.02 eV, reaction energy 0.00 ± 0.02 eV
  O=CNNC(O)F   Ea = 1.97 ± 0.02 eV, reaction energy -0.33 ± 0.02 eV
  N=[NH+][CH-]F.O=CO   Ea = 2.17 ± 0.02 eV, reaction energy 1.73 ± 0.02 eV  (retro-[3+2] cycloaddition)
  FC1NN=CO1.O   Ea = 2.40 ± 0.02 eV, reaction energy 0.24 ± 0.02 eV  (loss of water)

C[C@@H]1CC[C@@H](O)C(=O)N1
  C[C@@H]1CC[C@H]2O[C@@]2(O)N1   Ea = 2.01 ± 0.03 eV, reaction energy 1.44 ± 0.03 eV
  C[C@@H]1CC[C@@H](O)C(O)=N1   Ea = 2.02 ± 0.03 eV, reaction energy 0.58 ± 0.03 eV  ([1,3] hydrogen shift)
  CC(CCC=O)N[C]O   Ea = 2.46 ± 0.03 eV, reaction energy 2.24 ± 0.03 eV
  CC1CC=CC(=O)N1.O   Ea = 3.37 ± 0.03 eV, reaction energy 0.56 ± 0.03 eV  (loss of water)
  CC(=N)CCC(O)C=O   Ea = 3.58 ± 0.03 eV, reaction energy 1.30 ± 0.03 eV
  C=CCCC(O)C(N)=O   Ea = 3.62 ± 0.03 eV, reaction energy 0.79 ± 0.03 eV
  C/C=C\CC(O)C(=N)O   Ea = 3.73 ± 0.03 eV, reaction energy 1.21 ± 0.03 eV
  C=CC(C)N/C(O)=C/O   Ea = 4.00 ± 0.03 eV, reaction energy 2.19 ± 0.03 eV

O=CC(=O)O.OC[SiH](O)O
  O=C(O)CO[Si](O)(O)CO   Ea = 1.23 ± 0.03 eV, reaction energy -2.37 ± 0.03 eV  (addition)
  O=CC(O)O[Si](O)(O)CO   Ea = 1.33 ± 0.03 eV, reaction energy -1.68 ± 0.03 eV  (addition)
  O=C(O)C(O)OC[SiH](O)O   Ea = 1.34 ± 0.03 eV, reaction energy -0.75 ± 0.03 eV  (addition)
  O=CC(O)(O)OC[SiH](O)O   Ea = 1.58 ± 0.03 eV, reaction energy -0.21 ± 0.03 eV  (addition)
  O=C(O)[C@@H](O)O[Si@H](O)CO   Ea = 1.72 ± 0.03 eV, reaction energy -0.54 ± 0.03 eV  (addition)
  O/C=C(/O)O[Si](O)(O)CO   Ea = 1.94 ± 0.04 eV, reaction energy -1.30 ± 0.03 eV  (addition)
  O.O=CC(=O)O[SiH](O)CO   Ea = 2.04 ± 0.03 eV, reaction energy 0.13 ± 0.03 eV

C=C[C@@H](NN)[C@@H](C)CC
  C/C=C/C(C)CC.N=N   Ea = 1.99 ± 0.03 eV, reaction energy 0.65 ± 0.03 eV
  CC[C@H](C)[C@H]1CCNN1   Ea = 4.03 ± 0.03 eV, reaction energy -0.61 ± 0.03 eV

C=C(C=O)C(C)O/C=C/O
  C/C=C(\C=O)CC(O)C=O   Ea = 1.31 ± 0.02 eV, reaction energy -0.99 ± 0.02 eV  ([3,3] sigmatropic shift)
  C=CC(=C)C=O.O=CCO   Ea = 1.83 ± 0.02 eV, reaction energy 0.21 ± 0.02 eV